Loss of water, calculated (gas phase, electronic energies; closed-shell steps only; machine-learned potential)

(barrier; kcal/mol)
C[C@@H](O)[C@H](C[SiH3])P(C)C>>C/C=C(/C[SiH3])P(C)C.O  68.4 ± 0.6
C[C@@H]1CN=C(N=O)[C@@H](Br)[C@@H]1O>>CC1C=C(Br)C(N=O)=NC1.O  69.2 ± 0.8
C[Si](C)(C)C/C(O)=C/CC(=O)O>>C[Si](C)(C)CC1=CCC(=O)O1.O  49.2 ± 0.8
OC/C=C(\O)Cc1ccc(Cl)cc1>>C=CC(=O)Cc1ccc(Cl)cc1.O  31.0 ± 0.9
C=C(O)CC1CCC1>>C#CCC1CCC1.O  85.1 ± 0.3
C=C(O)CC(N)=O>>C=C=CC(N)=O.O  81.6 ± 0.5
C=C(O)CC(F)(F)F>>C=C=CC(F)(F)F.O  77.4 ± 0.6
O=CC/C(O)=C/CCO>>C=C/C=C(\O)CC=O.O  71.6 ± 0.4
N/C=C(\O)CC(F)F>>NC=C=CC(F)F.O  80.5 ± 0.6
CN(C)/C=C(\O)CN>>CN(C)C=C=CN.O  92.9 ± 0.6
C=C(C)/C=C(/C)O>>C=C=CC(=C)C.O  85.1 ± 0.3
C/C(O)=C/S(C)(=O)=O>>CC#CS(C)(=O)=O.O  119.4 ± 0.6
C=C(O)CC(F)F>>C#CCC(F)F.O  82.9 ± 0.5
O=C1CC(C/C=N/O)CCN1>>N#CCC1CCNC(=O)C1.O  60.6 ± 0.8
C/C(O)=C\N>>C=C=CN.O  81.0 ± 0.3